Calculated reactions, lowest barriers found (gas phase, electronic energies; products apart; ±0.8 kcal/mol)

Start: B[C@@H](OC)[Si@@H](CC)O[C@@H](N)O
  B[C@@H](OC)[Si@H](O)CC.NC=O   Ea = 33.8 kcal/mol, reaction energy -0.5 kcal/mol
  B[C@@H](OC)[Si@@H](CC)OC=O.N   Ea = 39.1 kcal/mol, reaction energy 1.4 kcal/mol

---

Start: F[C@@H]1NC[C@@H]1Cl
  ClC1C=NC1.F   Ea = 50.9 kcal/mol, reaction energy 14.7 kcal/mol